Computed reactions, easiest found (gas phase, electronic energies; reactants and products apart)

**CN1CCC(=O)C1N**
→ CNCCC(=O)C=N: Ea = 230 ± 2 kJ/mol   ΔE = +59 ± 2 kJ/mol
→ C=NCC/C(O)=C\N: Ea = 283 ± 2 kJ/mol   ΔE = +95 ± 2 kJ/mol
→ CN1CC[C@]2(O)N[C@H]12: Ea = 294 ± 2 kJ/mol   ΔE = +111 ± 2 kJ/mol
→ CN1CC=C(O)C1N: Ea = 334 ± 2 kJ/mol   ΔE = +38 ± 2 kJ/mol  ([1,3] hydrogen shift)
→ CN(C=N)CC[C]O: Ea = 342 ± 2 kJ/mol   ΔE = +256 ± 2 kJ/mol

**C#C/C(F)=C(/C)C(C)=S**
→ CC1=C(C)C(F)=C=CS1: Ea = 57 ± 3 kJ/mol   ΔE = -19 ± 3 kJ/mol  (ring closure (ring of 6))
→ C#C/C(F)=C(/C)C(=C)S: Ea = 241 ± 3 kJ/mol   ΔE = +20 ± 3 kJ/mol  ([1,3] hydrogen shift)

**C1=NP2OCC2C1**
→ C=CC/C=N\P=O: Ea = 155 ± 2 kJ/mol   ΔE = +1 ± 2 kJ/mol
→ O=CC1CCN=P1: Ea = 208 ± 2 kJ/mol   ΔE = +40 ± 2 kJ/mol
→ C1=NP=CC1.C=O: Ea = 281 ± 2 kJ/mol   ΔE = +135 ± 2 kJ/mol  (retro-[2+2] cycloaddition)
→ C1=CCOP=NC1: Ea = 285 ± 2 kJ/mol   ΔE = +14 ± 2 kJ/mol
→ C1=CC2COP2N1: Ea = 311 ± 2 kJ/mol   ΔE = -16 ± 2 kJ/mol

**CC1NC(=S)O1.O=C(S)C#CBr**
→ CC(N)OC(=S)SC(=O)C#CBr: Ea = 144 ± 4 kJ/mol   ΔE = -75 ± 4 kJ/mol

**C#C[C@]1(CF)C[C@@H]1C**
→ C=C=C(CF)CC=C: Ea = 172 ± 2 kJ/mol   ΔE = -18 ± 2 kJ/mol
→ C#C/C(=C/F)CCC: Ea = 297 ± 9 kJ/mol   ΔE = -28 ± 2 kJ/mol
→ CC1CC=C=C1CF: Ea = 298 ± 9 kJ/mol   ΔE = +109 ± 9 kJ/mol  ([1,3] shift of a group)
→ C=C1[C@@H]2[C@H](C)[C@]12CF: Ea = 385 ± 9 kJ/mol   ΔE = +45 ± 2 kJ/mol

**C1=NC2=CCCC1C2**
→ C=CC1=N[C@H]2C[C@H]2C1: Ea = 168 ± 9 kJ/mol   ΔE = -94 ± 2 kJ/mol  ([1,5] shift of a group)
→ C1=CN=C(C2CC2)C1: Ea = 195 ± 9 kJ/mol   ΔE = -103 ± 2 kJ/mol  ([1,5] shift of a group)
→ C1=CC2=NCC(C1)C2: Ea = 230 ± 2 kJ/mol   ΔE = -10 ± 2 kJ/mol  ([1,5] hydrogen shift)
→ C1=NC2=CC1CCC2: Ea = 300 ± 2 kJ/mol   ΔE = +19 ± 2 kJ/mol  ([1,3] hydrogen shift)
→ C1N=C2C[C@H]1[C@H]1C[C@@H]21: Ea = 314 ± 3 kJ/mol   ΔE = +149 ± 2 kJ/mol

**C=C1/C(=C\O)C1C**
→ CC1=C(C=O)C1C: Ea = 145 ± 1 kJ/mol   ΔE = -23 ± 1 kJ/mol  ([1,5] hydrogen shift)

**O=C=NC1OCCO1**
→ O=C1N=COCCO1: Ea = 156 ± 2 kJ/mol   ΔE = +8 ± 2 kJ/mol  ([1,3] shift of a group)
→ N#COC1OCCO1: Ea = 164 ± 3 kJ/mol   ΔE = +85 ± 2 kJ/mol  ([1,3] shift of a group)
→ O=CCO/C=N\C=O: Ea = 245 ± 2 kJ/mol   ΔE = +75 ± 2 kJ/mol
→ O=CN=C1OCCO1: Ea = 253 ± 2 kJ/mol   ΔE = +17 ± 2 kJ/mol  ([1,3] hydrogen shift)
→ O=C=NCCOC=O: Ea = 307 ± 2 kJ/mol   ΔE = -53 ± 2 kJ/mol
→ C=O.O=C1COC=N1: Ea = 328 ± 2 kJ/mol   ΔE = +80 ± 2 kJ/mol  (loss of formaldehyde)
→ CC=O.O=C=NC=O: Ea = 339 ± 2 kJ/mol   ΔE = +14 ± 2 kJ/mol  (loss of acetaldehyde)